Computed reactions and their energies (gas phase, no zero-point energy; products apart; machine-learned potential, ±0.6 kcal/mol)

# CB[C@H](C)[C@@](F)(CC)[C@H](C)N

| product | reaction energy (kcal/mol) |
|---|---|
| CB/C(C)=C(\CC)C(C)N.F | 14 |
| CCC1(F)C([NH3+])C[BH-](C)C1C | 19 |
| CB[C@H](C)[C@H](C)[C@@](N)(F)CC | -7 |


# CC(=O)C(Br)=C=CO

| product | reaction energy (kcal/mol) |
|---|---|
| Br.CC(=O)C#CC=O | 15 |
| CC1(O)C(Br)=C1C=O | 20 |
| C=C(O)C(Br)=C=CO | 10 |


# N=C(C#CBr)NCBr

| product | reaction energy (kcal/mol) |
|---|---|
| Br.C=NC(=N)C#CBr | 27 |
| N=C=C=C(Br)NCBr | 2 |
| C#CBr.N=C=NCBr | 28 |